Computed reactions and barriers (gas phase, no zero-point energy; products apart; machine-learned potential, ±0.3 kcal/mol)

CC[CH:1](/C=C(/C)[OH:3])[OH:2] → CC/[CH:1]=C\C(C)=[O:3].[OH2:2] (loss of water): broken C1–O2, O3–H4; formed O2–H4; reaction energy 6.6 kcal/mol   activation energy 35.1 kcal/mol

CCC(O)/[CH:1]=C(/C)[OH:2] → CCC(O)[CH2:1]C(C)=[O:2] ([1,3] hydrogen shift): broken O2–H3; formed C1–H3; reaction energy -9.9 kcal/mol   activation energy 65.9 kcal/mol

C/[C:4](O)=C/[CH:3](O)[CH2:2][CH3:1] → C[CH:4](O)/C=[CH:3]\O.[CH2:1]=[CH2:2] (loss of ethylene): broken C1–H5, C2–C3; formed C4–H5; reaction energy 30.9 kcal/mol   activation energy 67.6 kcal/mol

C/C(O)=C/[CH:2]([CH2:1]C)[OH:3] → C/C(O)=C/[CH:2]=[CH:1]/C.[OH2:3] (loss of water): broken C1–H4, C2–O3; formed O3–H4; reaction energy 11.8 kcal/mol   activation energy 73.2 kcal/mol

CC[CH:1](/C=C(\O)[CH3:3])[OH:2] → CC/[CH:1]=C\C(O)=[CH2:3].[OH2:2] (loss of water): broken C1–O2, C3–H4; formed O2–H4; reaction energy 17.8 kcal/mol   activation energy 82.2 kcal/mol

CCC(O)/C=[C:1](/[CH3:2])[OH:3] → CCC(O)C=[C:1]=[O:3].[CH4:2] (loss of methane): broken C1–C2, O3–H4; formed C2–H4; reaction energy 19.1 kcal/mol   activation energy 94.6 kcal/mol